Addition: 6 computed examples (gas phase, electronic energies; relative to separate molecules; machine-learned potential)

(reaction energy, barrier; kJ/mol)
- C=C1CN1C#N.CC(Cl)=C=N → C[C@](Cl)(C#N)[C@@]1(C)CN1C#N: -266 ± 3, 69 ± 3
- C=C(S)C(C)O.C=C=C(O)Cl → C=C[C@](O)(Cl)CC(=S)[C@H](C)O: -196 ± 3, 45 ± 3
- C/C(Br)=C\CO.OCP1CC1 → C[C@H](Br)[C@H](CO)OCP1CC1: -81 ± 3, 215 ± 3
- CCC1C=C1.O=CC(=S)N=O → CCC1=C[C@H]1[C@@H](O)C(=S)N=O: -118 ± 9, 80 ± 9
- C=C(N)N=C=O.O/C(Cl)=C(\F)Br → N=C(C[C@](O)(Cl)[C@H](F)Br)N=C=O: -176 ± 4, 132 ± 4
- CCc1c[nH]cn1.N#CC(=O)CO → CCC1=NC(C(=N)C(=O)CO)N=C1: -7 ± 4, 222 ± 4